Computed reactions, easiest found (electronic energies, gas phase; relative to separate molecules; ±0.7 kcal/mol)

# C#CC1CP1.[BH2-]1CCC=[O+]1

| product | barrier (kcal/mol) | reaction energy (kcal/mol) | kind |
|---|---|---|---|
| C=C([C@@H]1CCBO1)[C@@H]1CP1 | 19 | -77 | addition |
| [BH2-]1CCC(C=C=C2CP2)[OH+]1 | 26 | -9 | addition |